Computed reactions, easiest found (gas phase, electronic energies; reactants and products apart; from a machine-learned potential)

Reactions of C=C(NSC)SNC
* C=S.CNSC(C)=N, activation energy 147 ± 2 kJ/mol, energy change 32 ± 2 kJ/mol
* C=N.CSNC(C)=S, activation energy 161 ± 2 kJ/mol, energy change -13 ± 2 kJ/mol
* CC/C(=[NH+]\[S-])SNC, activation energy 231 ± 2 kJ/mol, energy change -27 ± 2 kJ/mol  ([1,4] shift of a group)

Reactions of Cc1noc(=O)c(=O)s1.NC#CC(O)O
* CC1=NOC(O)(C(=C=N)C(O)O)C(=O)S1, activation energy 64 ± 4 kJ/mol, energy change -128 ± 4 kJ/mol  (addition)
* CC1=NOC(=O)C(O)(C(=C=N)C(O)O)S1, activation energy 87 ± 5 kJ/mol, energy change -140 ± 4 kJ/mol  (addition)
* CC1=NOC(O)(NC#CC(O)O)C(=O)S1, activation energy 138 ± 4 kJ/mol, energy change -56 ± 4 kJ/mol  (addition)
* C/C(=N/C(=C=N)C(O)O)SC(=O)C(=O)O, activation energy 161 ± 10 kJ/mol, energy change -246 ± 4 kJ/mol